Computed reactions and their energies (gas phase, no zero-point energy; products apart; ±0.6 kcal/mol)

Reactant: CC1=C(O)CNCO1
Product: C=C(O)C(C)=O.C=N
Reaction energy: +12.7 kcal/mol

Reactant: CC1=C(O)CNCO1
Product: C=NC/C(O)=C(/C)O
Reaction energy: +10.5 kcal/mol

Reactant: CC1=C(O)CNCO1
Product: C=NCC(O)C(C)=O
Reaction energy: -0.4 kcal/mol

Reactant: CC1=C(O)CNCO1
Product: CC1OCNCC1=O
Reaction energy: -7.5 kcal/mol